[R]C1C2CCCC12: computed barriers against R (electronic energies, gas phase; closed-shell steps only; lowest routes found)

R = trifluoromethyl: FC(F)(F)[C@@H]1[C@H]2CCC[C@H]21 → FC(F)(F)C=C1CCCC1

| R | barrier (kcal/mol) | reaction energy (kcal/mol) |
|---|---|---|
| dimethylamino | 71.0 ± 2.1 | -4.5 ± 0.6 |
| silyl | 61.9 ± 2.1 | -9.0 ± 0.5 |
| formyl | 64.0 ± 2.0 | -6.1 ± 0.3 |
| cyanomethyl | 70.7 ± 2.1 | -5.0 ± 0.6 |
| aminomethyl | 71.5 ± 2.1 | -4.8 ± 0.6 |
| carboxymethyl | 71.3 ± 2.1 | -5.1 ± 0.4 |
| methylsulfonyl | 66.2 ± 2.1 | -2.9 ± 0.7 |
| trifluoromethoxy | 69.8 ± 2.1 | -6.9 ± 0.8 |
| dihydroxyboryl | 59.9 ± 2.1 | -12.1 ± 0.6 |
| trifluoromethyl | 69.2 ± 2.1 | -3.0 ± 0.7 |